Calculated reaction energies (gas phase, no zero-point energy; products in contact; closed-shell steps only; from a machine-learned potential, ±0.05 eV)

CS(=O)([O-])=C1C(=O)OC(=O)C1[O:3][C:2](=O)[CH3:1]>>CS(=O)([O-])=C1C(=O)OC(=O)C1[OH:3].O=[C:2]=[CH2:1]
broken C1–H4, C2–O3; formed O3–H4
ΔE = 1.49 eV